Calculated reaction energies (gas phase, electronic energies; reactants and products apart; ±3 kJ/mol)

N=C=NCC1CC1.NO

| product | reaction energy (kJ/mol) | kind |
|---|---|---|
| N=C(NO)NCC1CC1 | -107 | addition |
| N=C(NCC1CC1)ON | -103 | addition |
| NO/C(N)=N/CC1CC1 | -98 | addition |

CP(C)CN=C=N.c1c[nH]cn1

| product | reaction energy (kJ/mol) | kind |
|---|---|---|
| CP(C)/C=N\C(=N)C1NC=CN1 | 57 | addition |

COC(=O)CN=C=N.c1c[nH]cn1

| product | reaction energy (kJ/mol) | kind |
|---|---|---|
| COC(=O)CN(C#N)C1CNC=N1 | -13 | addition |
| COC(=O)CN(C#N)C1CN=CN1 | -13 | addition |
| COC(=O)/C=N\C(=N)C1CN=CN1 | 5 | addition |
| COC(O)(CN=C=N)n1ccnc1 | -5 | addition |
| CO.N=C=NCC(=O)n1ccnc1 | 42 |  |

COCN=C=N.c1c[nH]cn1

| product | reaction energy (kJ/mol) | kind |
|---|---|---|
| COC/N=C(/N)C1C=NC=N1 | -29 | addition |
| COCN(C#N)C1CNC=N1 | -18 | addition |
| COC/N=C(/N)n1ccnc1 | -85 | addition |
| COC/N=C1\N[C@@H]2N=C[C@H]1N2 | 19 | [4+2] cycloaddition |
| COCN1C(=N)[C@@H]2N=C[C@H]1N2 | 18 | [4+2] cycloaddition |
| COCNC(=N)C1C=NC=N1 | -37 | addition |

C=CC(=C)C.N=C=NCO

| product | reaction energy (kJ/mol) | kind |
|---|---|---|
| C=CC(C)CC(=N)/N=C/O | -123 | addition |
| C=CC(C)(C)C(=N)/N=C/O | -127 | addition |
| C/C=C(/C)CN=C=NCO | -55 | addition |
| C=CC(=C)CN(C=N)CO | -75 | addition |

C=CC(=C)C.N=C=NCC(F)(F)F

| product | reaction energy (kJ/mol) | kind |
|---|---|---|
| C=C(C)C1C/C(=N\CC(F)(F)F)N1 | -70 | [2+2] cycloaddition |
| CC(C)=CCN=C=NCC(F)(F)F | -61 | addition |